Loss of acetaldehyde, calculated (electronic energies, gas phase; products apart, ions in contact; closed-shell steps only; machine-learned potential, ±2 kJ/mol)

(barrier, reaction energy; kJ/mol)
- CC(=S)[C@@](C)(O)[C@H](C)O → C/C(O)=C(\C)S.CC=O: 183, 66
- C=CO[C@@H](O)[C@H](C)[SiH3] → C/C([SiH3])=C\O.CC=O: 197, 28
- C[C@@H]1CN1[C@@H](C)O → CC1CN1.CC=O: 183, 65
- CC(O)OC#COC=O → CC=O.O=COC#CO: 172, 66
- CCB(OC)OC(C)Cl → CC=O.CCB(Cl)OC: 117, 75
- C#CCN=C=[S+]C(C)=O → C#C/C=N\C#[S+].CC=O: 155, 79
- CC(O)OC#COC=O → CC=O.O=C=COC=O: 89, -91
- CCO[SiH]1C=NC1 → C1=NC[SiH2]1.CC=O: 279, 192
- C=CO[C@@H](O)[C@H](C)[SiH3] → CC([SiH3])C=O.CC=O: 143, 5